C=CCC(C)Br with 5 partners: lowest computed barriers found (electronic energies, gas phase; relative to separate molecules; products in contact; closed-shell steps only; from a machine-learned potential, ±3 kJ/mol)

barrier and reaction energy in kJ/mol
cyclopentadiene → C[C@@H](Br)C[C@@H]1C[C@@H]2C=C[C@H]1C2   88   -113
vinyl alcohol → C[C@@H](CC=O)C[C@@H](C)Br   114   -139
hydrogen cyanide → CC(Br)/C=C\CC=N   144   -38
phenol → C[C@@H](Br)CCC[C@H]1C=CC=CC1=O   159   -25
hydroxylamine → C=CCC=C.[Br-].[NH3+]O   180   +26